Calculated start, saddle point and product (gas phase, electronic energies; ±1.2 kJ/mol)

CC(O)(O)C1CO1 → CC(=O)C1CO1.O (loss of water)

15
reactant, positions in Å
C -0.13 0.16 -0.51
O 0.54 1.13 -1.28
O -1.37 0.67 -0.06
C -0.32 -1.06 -1.39
C 0.70 -0.15 0.71
C 0.20 0.01 2.07
O 1.07 0.99 1.48
H 0.80 1.83 -0.67
H -1.78 1.09 -0.83
H -0.89 -0.78 -2.27
H -0.86 -1.82 -0.84
H 0.64 -1.45 -1.71
H 1.52 -0.84 0.53
H -0.81 0.34 2.21
H 0.66 -0.56 2.87

15
transition state, 186 kJ/mol above the reactant
C -0.34 -0.04 -0.42
O 0.20 1.32 -1.23
O -1.51 0.50 -0.15
C -0.29 -1.15 -1.43
C 0.63 -0.20 0.74
C 0.15 0.07 2.09
O 0.96 1.02 1.40
H 0.73 1.80 -0.57
H -0.89 1.44 -0.86
H -0.90 -0.88 -2.28
H -0.71 -2.04 -0.97
H 0.73 -1.36 -1.75
H 1.47 -0.87 0.58
H -0.88 0.36 2.20
H 0.64 -0.41 2.93

15
product, 20 kJ/mol relative to the reactant
C -0.66 -0.36 -0.21
O 0.86 1.92 -1.40
O -1.60 0.39 -0.09
C -0.51 -1.32 -1.36
C 0.45 -0.38 0.81
C 0.11 0.01 2.19
O 0.80 0.90 1.33
H 0.84 1.98 -0.44
H -0.01 2.21 -1.66
H -1.41 -1.31 -1.97
H -0.32 -2.33 -0.99
H 0.35 -1.01 -1.95
H 1.29 -1.03 0.63
H -0.92 0.28 2.39
H 0.70 -0.39 3.00

Changing bonds at start, saddle and product (Å; atoms numbered as listed): C1-O2 1.40, 1.67, 2.99; O3-H9 0.96, 1.33, 2.88; O2-H9 2.36, 1.16, 0.96